Partners for O=C(O)Cc1ccccn1: lowest computed barriers found (electronic energies, gas phase; reactants and products apart; ±0.8 kcal/mol)

- phosphaethene → CPOC(=O)Cc1ccccn1 (barrier 14.3 kcal/mol, reaction energy -31.4 kcal/mol)
- borane → BC1(CC(=O)O)CC=CC=N1 (barrier 14.4 kcal/mol, reaction energy 4.4 kcal/mol)
- hydrogen cyanide → N=COC(=O)Cc1ccccn1 (barrier 26.4 kcal/mol, reaction energy -0.4 kcal/mol)
- boron trifluoride → O=C(F)Cc1ccccn1.OB(F)F (barrier 28.1 kcal/mol, reaction energy 19.8 kcal/mol)
- N,N-dimethylvinylamine → CN(C)[C@@H]1C[C@]2(CC(=O)O)C=C[C@H]1C=N2 (barrier 32.9 kcal/mol, reaction energy 2.3 kcal/mol)
- hydroxylamine → O.O=C(Cc1ccccn1)NO (barrier 33.2 kcal/mol, reaction energy -3.3 kcal/mol)
- methyl vinyl ether → CO[C@@H]1C[C@@]2(CC(=O)O)C=C[C@@H]1C=N2 (barrier 36.2 kcal/mol, reaction energy -1.8 kcal/mol)
- 1,3-butadiene → O=C(O)CC1=C[C@@H]2CC=CC[C@@H]2C=N1 (barrier 38.8 kcal/mol, reaction energy -9.4 kcal/mol)
- ammonia → NC(O)(O)Cc1ccccn1 (barrier 40.4 kcal/mol, reaction energy 1.7 kcal/mol)
- methanol → COC(=O)Cc1ccccn1.O (barrier 42.3 kcal/mol, reaction energy -2.5 kcal/mol)
- cyclopentadiene → O=C(O)Cc1ccc(C2C=CCC2)cn1 (barrier 49.8 kcal/mol, reaction energy -19.2 kcal/mol)